Computed barriers and reaction energies (gas phase, electronic energies; reactants and products apart; closed-shell steps only; machine-learned potential)

reactant: C=C1C([O:3][N:2]=[CH2:1])=[CH:4]CC1CC
product: C=C1C(=[O:3])[CH2:4]CC1CC.[CH:1]#[N:2]
bonds: broken C1–H5, N2–O3; formed C4–H5
barrier: 1.09 ± 0.03 eV
reaction energy: -1.57 ± 0.03 eV

reactant: CC(/C=C(/CF)[OH:2])=[O:1]
product: C/C(=C/C(CF)=[O:2])[OH:1]
bonds: broken O2–H3; formed O1–H3
barrier: 0.15 ± 0.02 eV
reaction energy: -0.03 ± 0.02 eV

reactant: CC1(O)[C:1](C)=C(O)[O:2][NH:3]1
product: C[C@@]1(O)[C@:1](C)(C(O)=[O:2])[NH:3]1
bonds: broken O2–N3; formed C1–N3
barrier: 1.48 ± 0.09 eV
reaction energy: -1.62 ± 0.03 eV

reactant: CC1=C(O)O[NH:1][C:2]1(C)[OH:3]
product: Cc1c(O)o[n:1][c:2]1C.[OH2:3]
bonds: broken N1–H4, C2–O3; formed O3–H4
barrier: 1.53 ± 0.03 eV
reaction energy: -0.64 ± 0.03 eV

reactant: CC1=C(O)O[NH:1][C:2]1(C)[OH:3]
product: C/C(=C(\O)O[NH2:1])[C:2](C)=[O:3]
bonds: broken N1–C2, O3–H4; formed N1–H4
barrier: 2.02 ± 0.03 eV
reaction energy: +0.18 ± 0.03 eV

reactant: CC1=[C:1]([OH:2])[O:3]NC1(C)O
product: CC(C(C)(O)N[OH:3])=[C:1]=[O:2]
bonds: broken C1–O3, O2–H4; formed O3–H4
barrier: 2.40 ± 0.03 eV
reaction energy: +0.49 ± 0.03 eV

reactant: CC1=[C:1](O)[O:2][NH:3]C1(C)O
product: CC1=[C:1](O)[NH+:3]([O-:2])C1(C)O
bonds: broken C1–O2; formed C1–N3
barrier: 3.17 ± 0.09 eV
reaction energy: +1.24 ± 0.03 eV

reactant: CC(CCBr)[OH:1].N[N:2]1CON=[CH:3]1
product: CC(CCBr)[O:1]/[CH:3]=N\OC[NH:2]N
bonds: broken O1–H4, N2–C3; formed O1–C3, H4–N2
barrier: 2.03 ± 0.04 eV
reaction energy: 0.00 ± 0.04 eV

reactant: FC1S[C:4](Cl)=[CH:3]1.O=[C:1]=[CH:2][SiH3]
product: O=[C:1]1[C@@H:2]([SiH3])[C@H:3]2[C@H](F)S[C@@:4]12Cl
bonds: formed C1–C4, C2–C3
barrier: 1.71 ± 0.03 eV
reaction energy: -0.98 ± 0.03 eV

reactant: FC1S[C:4](Cl)=[CH:3]1.[SiH3][CH:2]=C=[O:1]
product: F[C@@H]1S[C@H:4](Cl)[C@H:3]1[O:1]C#[C:2][SiH3]
bonds: broken C2–H5; formed O1–C3, H5–C4
barrier: 2.18 ± 0.03 eV
reaction energy: +0.40 ± 0.03 eV

reactant: N#CCCC(/C=C\[OH:2])=[O:1]
product: N#CCC/C(=C/C=[O:2])[OH:1]
bonds: broken O2–H3; formed O1–H3
barrier: 0.23 ± 0.03 eV
reaction energy: +0.07 ± 0.03 eV

reactant: N#CC[CH2:1][C:2](=O)/C=C\[OH:3]
product: N#CC[CH3:1].O=[C:2]=CC=[O:3]
bonds: broken C1–C2, O3–H4; formed C1–H4
barrier: 2.89 ± 0.03 eV
reaction energy: +1.12 ± 0.03 eV

reactant: N#C[CH2:3]CC(=O)/[CH:1]=[CH:2]\O
product: N#C[C@@H:3]1CC(=O)[C@@H:1]1[CH2:2]O
bonds: broken C3–H4; formed C1–C3, C2–H4
barrier: 3.45 ± 0.09 eV
reaction energy: +0.79 ± 0.03 eV

reactant: O/[CH:2]=C\C(CC[C:3]#[N:4])=[O:1]
product: O[CH:2]1C=C2CC[C:3](=[N:4]1)[O:1]2
bonds: formed O1–C3, C2–N4
barrier: 3.67 ± 0.03 eV
reaction energy: +3.15 ± 0.03 eV

reactant: O=C(/C=C\O)C[CH2:1]C#[N:2]
product: O=C(/C=C\O)C[CH:1]=C=[NH:2]
bonds: broken C1–H3; formed N2–H3
barrier: 4.11 ± 0.03 eV
reaction energy: +1.21 ± 0.03 eV

reactant: O/C=[CH:2]\C(CC[C:3]#[N:4])=[O:1]
product: OC=[C:2]=C1CC[C:3](=[NH:4])[O:1]1
bonds: broken C2–H5; formed O1–C3, N4–H5
barrier: 4.49 ± 0.03 eV
reaction energy: +1.57 ± 0.03 eV

reactant: C=C(C)/C(=C/C(CC1CO1)=[O:1])[OH:2]
product: C=C(C)C(/C=C(/CC1CO1)[OH:1])=[O:2]
bonds: broken O2–H3; formed O1–H3
barrier: 0.19 ± 0.02 eV
reaction energy: +0.10 ± 0.02 eV

reactant: C=C(C)/C(O)=C/C(=O)C[CH:1]1[CH2:2][O:3]1
product: C=C(C)/C(O)=C/C(=O)C[CH2:1][CH:2]=[O:3]
bonds: broken C1–O3, C2–H4; formed C1–H4
barrier: 2.71 ± 0.09 eV
reaction energy: -1.00 ± 0.02 eV

reactant: C[C:3](/C(=[CH:1]/C(=O)CC1CO1)[OH:2])=[CH2:4]
product: C[C:3]1([CH3:4])C(=[O:2])[C@@H:1]1C(=O)C[C@H]1CO1
bonds: broken O2–H5; formed C1–C3, C4–H5
barrier: 2.99 ± 0.02 eV
reaction energy: +1.18 ± 0.02 eV

reactant: C=C(C)/C(O)=C/C(=O)C[CH:1]1[CH2:2][O:3]1
product: C=C(C)/C(O)=C/C(=O)C[C:1]([CH3:2])=[O:3]
bonds: broken C1–H4, C2–O3; formed C2–H4
barrier: 3.25 ± 0.09 eV
reaction energy: -1.23 ± 0.02 eV

reactant: C[C:1]1(C)C(Cl)=N[CH2:2]1
product: C[C:1](C)=C(Cl)N=[CH2:2]
bonds: broken C1–C2
barrier: 1.74 ± 0.02 eV
reaction energy: -0.11 ± 0.02 eV

reactant: C[C:1]1(C)[CH2:2][N:3]=[C:4]1Cl
product: C[C:1](C)=[CH2:2].Cl[C:4]#[N:3]
bonds: broken C1–C4, C2–N3
barrier: 2.75 ± 0.09 eV
reaction energy: +0.55 ± 0.02 eV

reactant: C[C:1]1([CH3:2])CN=[C:3]1Cl
product: C[C:1](C/N=[CH:3]/Cl)=[CH2:2]
bonds: broken C1–C3, C2–H4; formed C3–H4
barrier: 2.91 ± 0.09 eV
reaction energy: +0.08 ± 0.02 eV

reactant: C[C:1]1(C)[CH2:2]N=[C:3]1[Cl:4]
product: C[C:1](C)([C:3]1=N[CH2:2]1)[Cl:4]
bonds: broken C1–C2, C3–Cl4; formed C1–Cl4, C2–C3
barrier: 3.42 ± 0.02 eV
reaction energy: +0.66 ± 0.02 eV

reactant: CC1(C)C(Cl)=[N:2][CH2:1]1
product: CC1(C)[C-](Cl)[NH+:2]=[CH:1]1
bonds: broken C1–H3; formed N2–H3
barrier: 3.55 ± 0.02 eV
reaction energy: +1.85 ± 0.02 eV

reactant: CC1([CH3:1])C[N:2]=[C:3]1Cl
product: C[C@]12C[NH:2][C@@:3]1(Cl)[CH2:1]2
bonds: broken C1–H4; formed C1–C3, N2–H4
barrier: 3.97 ± 0.02 eV
reaction energy: +0.84 ± 0.02 eV